Isomers, calculated energies in kcal/mol (gas phase, no zero-point energy; best shapes found; ±0.6 kcal/mol)

isomer,energy
CN1CC(C)(C)C1=S,0.0
CSC1=NCC1(C)C,12.1
C=NC(SC)=C(C)C,14.5